Easiest reactions found, calculated (gas phase, electronic energies; relative to separate molecules; machine-learned potential)

Reactions of C=CC(=C)C.C=NCO
* CC1=CCCN(CO)C1, ΔE = -153 ± 3 kJ/mol; activation energy 116 ± 3 kJ/mol
* C=CC(C)CC/N=C\O, ΔE = -124 ± 3 kJ/mol; activation energy 122 ± 3 kJ/mol
* C=CC(=C)CCNCO, ΔE = -80 ± 3 kJ/mol; activation energy 127 ± 3 kJ/mol
* C=CC(C)(C)OCN=C, ΔE = -58 ± 3 kJ/mol; activation energy 220 ± 3 kJ/mol
* C=CC(C)(C)/C=N/CO, ΔE = -103 ± 3 kJ/mol; activation energy 244 ± 9 kJ/mol